Calculated reactions, lowest barriers found (gas phase, no zero-point energy; products apart; ±0.02 eV)

O=C1O[C@@]2(Br)NC[C@@H]12

| product | barrier (eV) | reaction energy (eV) | kind |
|---|---|---|---|
| BrC1=CCN1.O=C=O | 0.90 | -0.33 | retro-[2+2] cycloaddition |